Easiest reactions found, calculated (gas phase, no zero-point energy; reactants and products apart; closed-shell steps only)

N=C1C2=C=C(Br)SSC(F)=C12

| product | barrier (kcal/mol) | reaction energy (kcal/mol) | kind |
|---|---|---|---|
| N=C=C(C#CC(=S)Br)C(F)=S | 13.1 ± 0.9 | -37.8 ± 0.8 |  |
| N=C1C(C(F)=S)=C1C1=C(Br)S1 | 14.6 ± 0.8 | 8.1 ± 0.8 | [1,5] shift of a group |


C=C1O[C@@H]2C[C@@H]2C1=S

| product | barrier (kcal/mol) | reaction energy (kcal/mol) | kind |
|---|---|---|---|
| C=C1OC(C)=CC1=S | 51.3 ± 2.1 | -23.9 ± 0.6 |  |
| C=C1CC(=S)C(=C)O1 | 52.1 ± 2.1 | -10.5 ± 0.6 |  |
| C=C1OC=C(C)C1=S | 67.1 ± 2.1 | -21.1 ± 0.6 |  |
| CC(=O)C(=S)C1C=C1 | 71.6 ± 0.6 | 25.2 ± 0.6 |  |
| C=C(O)C(=S)C1C=C1 | 84.8 ± 0.6 | 29.1 ± 0.6 |  |
| C#CC(=S)[C@H]1C[C@H]1O | 87.5 ± 0.6 | 27.5 ± 0.6 |  |
| C=C1O[C@H]2[C@@H]3[C@H]2[C@]13S | 95.0 ± 0.6 | 24.7 ± 0.6 |  |


CCC(=O)C1(C)CC1=O

| product | barrier (kcal/mol) | reaction energy (kcal/mol) | kind |
|---|---|---|---|
| CC/C(O)=C(\C)C=C=O | 26.9 ± 0.4 | -8.3 ± 0.4 |  |
| CC1(C)C(=O)CCC1=O | 64.4 ± 0.4 | -38.9 ± 0.4 |  |


CC(=C=N)C#N.Cl[C@@H]1CO[C@H]1Br

| product | barrier (kcal/mol) | reaction energy (kcal/mol) | kind |
|---|---|---|---|
| CC(C#N)C#N.Cl[C@@H]1CO[C@H]1Br | 32.7 ± 0.8 | -18.7 ± 0.8 | hydrogen shift, carried by another molecule |
| CC(=C=N)C(=N)[C@H]1O[C@@H](Br)[C@@H]1Cl | 77.4 ± 0.8 | -15.6 ± 0.8 | addition |
| CC(=C=N)C(=N)[C@@]1(Cl)CO[C@H]1Br | 79.3 ± 0.8 | -12.4 ± 0.8 | addition |


BC(=C)/C=C/C.C/C=C1\BCS1

| product | barrier (kcal/mol) | reaction energy (kcal/mol) | kind |
|---|---|---|---|
| B/C(C)=C/C(C)[B-]12C[S+]1/C2=C/C | 11.5 ± 0.8 | -37.0 ± 0.8 |  |


C#C[BH2-][NH+]1C(Br)C2=NNN21

| product | barrier (kcal/mol) | reaction energy (kcal/mol) | kind |
|---|---|---|---|
| C#C[BH2-][NH+]1N=C(N=N)C1Br | 11.0 ± 0.7 | -42.2 ± 0.7 | ring opening |
| C=C1[BH2-][N+]12C(Br)C1=NNN12 | 44.1 ± 0.8 | 2.9 ± 0.8 |  |


C#CC(C)(S)CNC

| product | barrier (kcal/mol) | reaction energy (kcal/mol) | kind |
|---|---|---|---|
| C=C=C(C)S.C=NC | 48.8 ± 0.6 | 18.3 ± 0.6 |  |
| C=C1SC1(C)CNC | 60.7 ± 0.6 | -12.1 ± 0.6 |  |
| CNCC=C=C(C)S | 63.5 ± 0.6 | -1.6 ± 0.6 | [1,3] shift of a group |
| C#CC(C)=S.CNC | 68.4 ± 0.6 | 21.9 ± 0.6 | loss of dimethylamine |
| CN1C[C-]2[SH+]C2(C)C1 | 73.1 ± 2.1 | 25.5 ± 0.6 |  |
| C#C.CNCC(C)=S | 87.3 ± 0.6 | 22.4 ± 0.6 | loss of acetylene |


CC/C(=C/P)NC

| product | barrier (kcal/mol) | reaction energy (kcal/mol) | kind |
|---|---|---|---|
| C.CCC(=N)C=P | 72.7 ± 2.1 | 10.3 ± 0.5 | loss of methane |